Isomers, calculated energies in kcal/mol (electronic energies, gas phase; best shapes found)

isomer,energy
CC1=CC(C=O)C(=O)N1,0.0
CC1=NC(=O)C(C=O)C1,1.6 ± 0.6
CC1=CC(C=O)C(O)=N1,13.3 ± 0.6
C/C(=C/C=C\O)N=C=O,13.9 ± 0.6
CC1=[NH+]C([O-])=C(C=O)C1,16.6 ± 0.6

isomer,energy
N=C(N)C#C/C(C=S)=C\N,0.0
NC1=C=C=C(C=S)C(N)N1,41.8 ± 0.7
NCC(=C=C1N=C1N)C=S,44.6 ± 0.7

isomer,energy
CC(=O)CN(C)S,0.0
CN1CC(C)(O)S1,10.1 ± 0.5
C/C(O)=C\N(C)S,11.1 ± 0.5
C=C(O)CN(C)S,11.8 ± 0.5

isomer,energy
C=C=C1CC(=O)C(C)C1,0.0
C=C1C/C(=C/C)OC1=C,1.6 ± 0.4
C=C=C1C=C(O)C(C)C1,7.0 ± 0.4
C=C[C@]12CC(=O)[C@@]1(C)C2,10.5 ± 0.4
C=C1OCC#CCC1C,45.4 ± 0.4

isomer,energy
COC1(Cl)CCCC1,0.0
C=CCCC(Cl)OC,17.4 ± 0.6
C=CCC(CCl)OC,22.2 ± 0.6

isomer,energy
CSC(C)/C(C)=C\N,0.0
CSC(C)CCC=N,1.0 ± 0.6
C=C(CN)C(C)SC,6.1 ± 0.6
CS[C@H](C)[C@H]1C[C@H]1N,12.3 ± 0.6

isomer,energy
C=C(C)C(S)C(N)=O,0.0
C[C@H]1CN=C(O)[C@H]1S,1.0 ± 0.6
C[C@H]1CS[C@H]1C(=N)O,8.9 ± 0.6
C=C(C)C(S)C(=N)O,12.5 ± 0.6
C=C(C)/C(S)=C(\N)O,14.2 ± 0.6

isomer,energy
CC12[BH2-][OH+]/C(=C/N)C1=NCC2,0.0
CC12[BH2-][OH+]C(C=N)=C1NCC2,2.4 ± 0.8
C[C@]12[BH2-]O[C@H](C=[NH2+])C1=NCC2,11.2 ± 0.8

isomer,energy
O=C1CNC(O)N1,0.0
N=C(O)CNC=O,4.5 ± 0.5
OC1=NC(O)NC1,12.0 ± 0.5
NC/C(O)=N\C=O,14.6 ± 0.5
N=C(O)C/N=C/O,14.9 ± 0.5

isomer,energy
C=C1N=C(C=O)OCCS1,0.0
C=C(C=O)OCCSC#N,2.9 ± 0.7
C=COC1(C=O)CC(=S)N1,10.2 ± 0.7
O=CC12CC(=N1)SCCO2,35.0 ± 0.7
OC1N=C2C=C1OCCS2,65.1 ± 0.7